Computed reactions and their energies (electronic energies, gas phase; relative to separate molecules; from a machine-learned potential, ±2 kcal/mol)

From C#CC/C=C/S.O=CN=O

| product | reaction energy (kcal/mol) | kind |
|---|---|---|
| C#CCC(C=S)N(O)C=O | -42.4 | addition |
| O=CNOC=C=C/C=C/S | -37.5 | addition |
| O=NC(O)C=C=C/C=C/S | -26.2 | addition |
| C=C(C/C=C/S)ON=C=O | -51.9 | addition |
| C#C/C=C/C(S)OCN=O | -10.1 | addition |